Easiest reactions found, calculated (gas phase, electronic energies; reactants and products apart; closed-shell steps only)

reaction, barrier, reaction energy (kcal/mol)
CC1(F)C(O)=CCN1N>>C[C-]1C(O)=CC[N+]1=N.F,24.3 ± 0.7,20.8 ± 0.6
CC1(F)C(O)=CCN1N>>CC1(F)C(=O)CCN1N,67.8 ± 0.6,-10.7 ± 0.6
CC1(F)C(O)=CCN1N>>C.Nn1ccc(O)c1F,78.7 ± 0.7,17.2 ± 0.6
CC1(N=O)ONCC1=O>>C/C(N=O)=C(\[O-])C[NH+]=O,26.1 ± 0.6,18.6 ± 0.6
CC1(N=O)ONCC1=O>>C/C(=N/O)C(=O)CN=O,30.1 ± 0.6,0.5 ± 0.7
CC1(N=O)ONCC1=O>>C=N.CC(=O)N=O.[C-]#[O+],34.5 ± 2.1,-5.8 ± 2.1
CC1(N=O)ONCC1=O>>C=C1ONCC1=O.N=O,44.0 ± 0.7,28.2 ± 0.6
CC1(N=O)ONCC1=O>>C/C(=N/O)ONC=C=O,56.6 ± 0.6,7.8 ± 0.7
CC1(N=O)ONCC1=O>>CC(=O)N=O.NC=C=O,72.5 ± 0.6,-0.6 ± 2.1
CC1(N=O)ONCC1=O>>CC(O)(N=O)C(=O)C=N,76.2 ± 0.6,-27.8 ± 0.6
CC1(N=O)ONCC1=O>>C=C(N=O)C(=O)CNO,77.7 ± 0.6,14.2 ± 0.6
C/C=C(\O)CS.C=NP(C)CC>>C/C=C(/CS)OCNP(C)CC,28.5 ± 0.8,-16.2 ± 0.8
C/C=C(\O)CS.C=NP(C)CC>>CC/P=N/C[C@@H](C)[C@](C)(O)CS,57.9 ± 0.8,-15.7 ± 0.8
C/C=C(\O)CS.C=NP(C)CC>>C/C=C(\O)CSN(C)P(C)CC,76.8 ± 0.8,-15.4 ± 0.8
C/C=C(\O)CS.C=NP(C)CC>>C=NP(C)[C@@H](C)[C@](O)(CC)CS,82.3 ± 2.2,-18.1 ± 0.8
C#CN(N)[C]C1=CC1>>C#C.N=N[C]C1=CC1,49.1 ± 0.6,-2.3 ± 0.6
CNC(=N)C=O.O=c1osnc1C1CO1>>CNC(N)(C=O)N1SOC(=O)/C1=C1\CO1,36.1 ± 1.1,18.4 ± 1.1
CNC(=N)C=O.O=c1osnc1C1CO1>>CN/C(C=O)=N\C(CO)c1nsoc1=O,54.8 ± 2.3,-27.5 ± 1.1
CNC(=N)C=O.O=c1osnc1C1CO1>>CNC(=C=O)N[C@@]1(O)OSN=C1[C@H]1CO1,56.7 ± 1.1,26.1 ± 1.1
C=C(C)CC(O)PC>>C=C(C)C.CPC=O,42.1 ± 0.6,14.5 ± 0.6
C=C(C)CC(O)PC>>C=C(C)CC=O.CP,54.9 ± 0.6,16.2 ± 0.6
C=C(C)CC(O)PC>>C=C(C)C/C=P\C.O,58.6 ± 0.6,11.8 ± 0.6
C=C(C)CC(O)PC>>C=C(C)CC=[PH](C)O,64.6 ± 0.6,4.1 ± 0.6
C=C(C)CC(O)PC>>CP[C@@H]1C[C@H](C)CO1,80.0 ± 0.6,-7.0 ± 0.6
C=C(C)CC(O)PC>>C[C@@H]1C[C@@H](O)P(C)C1,89.8 ± 0.6,-18.8 ± 0.6
CCCCCN=S>>C=CCC.C=NS,38.1 ± 2.1,11.2 ± 2.1
CCCCCN=S>>CCCC/C=[NH+]/[S-],46.0 ± 2.1,-11.9 ± 2.1
CCCCCN=S>>CCCC/C=N/S,51.9 ± 2.1,-17.3 ± 2.1
CCCCCN=S>>C=NSCCCC,56.1 ± 2.1,-15.1 ± 2.1
COCC(F)CN>>CO/C=C/CN.F,60.6 ± 0.5,10.2 ± 0.5
COCC(F)CN>>COC/C=C/N.F,65.3 ± 0.5,9.4 ± 0.5
COCC(F)CN>>C=C(F)COC.N,73.2 ± 0.5,14.7 ± 0.5
COCC(F)CN>>C=CF.COCN,104.4 ± 0.6,21.2 ± 0.5